Isomers by computed energy, kcal/mol (gas phase, electronic energies; best shapes found)

C=CN=C=C=CN  0.0
C=C=NC#CCN  16.1 ± 0.5
C#CN=C=CCN  18.9 ± 0.5
C=CN=C=C1CN1  24.1 ± 0.5
C=C1N=C=[C-]C[NH2+]1  63.9 ± 0.5

---

C=NC(=O)C(C)/C(Br)=C(\O)[SiH3]  0.0
CC1C(=O)N(C)OC([SiH3])=C1Br  18.1 ± 0.8
CC1=C([O-])[NH+](C)OC([SiH3])=C1Br  46.0 ± 0.8

---

CC1(O)C=NCN1  0.0
CC(=O)/C=N\CN  10.7 ± 0.5
C[C@]12NCN[C@H]1O2  16.2 ± 0.5
C=C(O)/C=N\CN  19.3 ± 0.5
[C-]#[N+]CNC(C)O  20.0 ± 0.5

---

CC1(C)CC(=O)CC1(F)F  0.0
CC1(C)CC(O)=CC1(F)F  9.2 ± 0.7
CC(C)(C)C(F)(F)C=C=O  22.0 ± 0.7
CC(C)(C)C(=O)C=C(F)F  26.4 ± 0.7

---

SCC1=COC12C=NCC2  0.0
N#CC1(O/C=C/CS)CC1  0.8 ± 2.1
SC/C=C/OC1=C=NCC1  57.1 ± 2.1

---

CC1COCc2ccoc21  0.0
C=C(C)c1occc1CO  6.5 ± 0.4
CC(C)=c1occ/c1=C\O  14.6 ± 0.4
CC(C)=c1occ/c1=C/O  18.3 ± 0.4
C=c1cco/c1=C(\C)CO  19.2 ± 0.4
C[C@H]1C[C@@]12OC=C/C2=C/O  28.9 ± 0.4

---

C[C@H]1CN[C@](C)(C(C)(C)C)O1  0.0
C/C(=N\CC(C)O)C(C)(C)C  5.7 ± 0.8
C=NC(C)(OCC)C(C)(C)C  20.4 ± 0.8

---

C=C1ONC(=S)N1O  0.0
C#CN(O)C(=S)NO  36.2 ± 0.6
C=C=[N+](O)/C([S-])=N/O  40.3 ± 0.6
C#CN(O)/C(S)=N\O  45.0 ± 0.6

---

Cc1conc1N  0.0
NC1=NC1CC=O  13.4 ± 0.5
NC1=NO[C@H]2C[C@@H]12  28.3 ± 0.5
N=C1NO[C@H]2C[C@@H]12  39.1 ± 0.5
C=C/C=C(/N)N=O  40.4 ± 0.5
N/C(=N/O)C1C=C1  62.4 ± 0.5

---

C=CC1C=CCC(CC)=N1  0.0
C=CC1=N[C@]2(CC)C[C@@H]2C1  2.2 ± 0.7
C=C[C@H]1[C@H]2C=C[C@H](CC)N12  21.0 ± 0.7